Easiest reactions found, calculated (gas phase, no zero-point energy; products apart; closed-shell steps only; ±0.6 kcal/mol)

reaction, barrier, reaction energy (kcal/mol)
CC(C)C(N)CC#N>>C=C=N.CC(C)C=N,55.1,+45.5
CC(C)C(N)CC#N>>CC(C)/C=C/C#N.N,57.3,+14.6
CC(C)C(N)CC#N>>CC#N.CC(C)C=N,65.9,+17.6
CC(C)C(N)CC#N>>CC(C)=CCC#N.N,78.5,+15.0
CC(C)C(N)CC#N>>CC(C)C1C[C]NN1,87.3,+57.6
CC(C)C(N)CC#N>>CC(C)C1CC(=N)N1,89.8,+13.8
CC(C)C(N)CC#N>>CC(C)C(N)C=C=N,94.3,+27.8
CC(C)C(N)CC#N>>C[C@H]1CC(=N)C[C@@H]1N,96.3,+1.4
CC(C)C(N)CC#N>>CCC.N#CCC=N,104.6,+22.1